Calculated reaction energies (electronic energies, gas phase; reactants and products apart; closed-shell steps only; from a machine-learned potential, ±0.6 kcal/mol)

Reactant: CC(C)(N)C(C)(O)O
Product: CC(=O)C(C)(C)N.O
Reaction energy: +11.8 kcal/mol

Reactant: CC(C)(N)C(C)(O)O
Product: C=C(C)C(C)(O)O.N
Reaction energy: +21.4 kcal/mol

Reactant: CC(C)(N)C(C)(O)O
Product: C.CC(C)(N)C(=O)O
Reaction energy: +0.3 kcal/mol

Reactant: CC(C)(N)C(C)(O)O
Product: CC(=O)O.CC(C)N
Reaction energy: +4.0 kcal/mol

Reactant: CC(O)CBr.O=C(O)C1NO1
Product: C[C@@H](CBr)OC(O)(O)[C@@H]1NO1
Reaction energy: -3.2 kcal/mol

Reactant: C#CC1(Br)CNOCO1
Product: BrC=C=C1CNOCO1
Reaction energy: +1.2 kcal/mol

Reactant: C#CC1(Br)CNOCO1
Product: C=C=C(Br)CNOC=O
Reaction energy: -15.2 kcal/mol

Reactant: C#CC1(Br)CNOCO1
Product: C#CC(Br)(CN)OC=O
Reaction energy: -42.9 kcal/mol

Reactant: C#CC1(Br)CNOCO1
Product: C#CC1(Br)C[NH+]([O-])CO1
Reaction energy: +22.2 kcal/mol

Reactant: C#CC1(Br)CNOCO1
Product: C#C/C(Br)=C/NOCO
Reaction energy: +5.1 kcal/mol

Reactant: C=N[C@@H](O)C[C@H](P)CN
Product: C=N.NCC(P)CC=O
Reaction energy: +18.5 kcal/mol

Reactant: C=N[C@@H](O)C[C@H](P)CN
Product: C=NC(O)CC(=C)P.N
Reaction energy: +17.0 kcal/mol

Reactant: C=N[C@@H](O)C[C@H](P)CN
Product: C=N/C=C/C(P)CN.O
Reaction energy: +15.1 kcal/mol

Reactant: C=N[C@@H](O)C[C@H](P)CN
Product: C=N.NCC(P)/C=C/O
Reaction energy: +26.1 kcal/mol

Reactant: C=N[C@@H](O)C[C@H](P)CN
Product: C=NC=O.CC(P)CN
Reaction energy: +14.6 kcal/mol

Reactant: C=N[C@@H](O)C[C@H](P)CN
Product: C=N.C=NC(O)CCP
Reaction energy: +24.2 kcal/mol

Reactant: C/C(O)=C/[C@@H](C)O[C@@H](C)F
Product: C/C=C/C(C)=O.CC(O)F
Reaction energy: +6.3 kcal/mol

Reactant: C/C(O)=C/[C@@H](C)O[C@@H](C)F
Product: C/C=C/C(C)O.CC(=O)F
Reaction energy: +2.6 kcal/mol

Reactant: C/C(O)=C/[C@@H](C)O[C@@H](C)F
Product: C/C=C/C(C)(O)F.CC=O
Reaction energy: +11.5 kcal/mol

Reactant: C/C(O)=C/[C@@H](C)O[C@@H](C)F
Product: C.CC(=O)/C=C/OC(C)F
Reaction energy: +10.5 kcal/mol

Reactant: C/C(O)=C/[C@@H](C)O[C@@H](C)F
Product: C=C=C[C@@H](C)O[C@@H](C)F.O
Reaction energy: +33.7 kcal/mol

Reactant: NCC(P)(CF)OCO
Product: C=O.NCC(O)(P)CF
Reaction energy: +15.2 kcal/mol

Reactant: NCC(P)(CF)OCO
Product: NCC(=P)CF.OCO
Reaction energy: +14.0 kcal/mol

Reactant: NCC(P)(CF)OCO
Product: N/C=C(\P)CF.OCO
Reaction energy: +6.0 kcal/mol

Reactant: NCC(P)(CF)OCO
Product: NC/C(P)=C/F.OCO
Reaction energy: +14.2 kcal/mol

Reactant: NCC(P)(CF)OCO
Product: NC/C(P)=C\F.OCO
Reaction energy: +13.3 kcal/mol

Reactant: NCC(P)(CF)OCO
Product: C=N.OCOC(P)CF
Reaction energy: +24.6 kcal/mol